[1,6] hydrogen shift, calculated (gas phase, electronic energies; closed-shell steps only; ±0.7 kcal/mol)

barrier, reaction energy in kcal/mol
- C/C=C(C)/C(C#N)=C\O → C=C[C-](C)/C(C#N)=C\[OH2+]: 89, +81
- BN1C=C(N)/C1=C(\C)SC → BN1CC(N)=C1[C-](C)[S+]=C: 68, +22
- C/C=N\C(C)=C=N → C=C/N=C(/C)[C]N: 38, +22
- C=C(C#N)/C=C(/N)CO → C=C(C#[NH+])/C=C(/[NH-])CO: 77, +67